C#C/C=C\C#N with 6 partners: lowest calculated barriers found (electronic energies, gas phase; relative to separate molecules; ±2 kJ/mol)

- phosphaethene → N#CC1C=C=CPC1 (barrier 46 kJ/mol, reaction energy -110 kJ/mol)
- phenol → C#C[C@@H](CC#N)[C@H]1C=CC=CC1=O (barrier 151 kJ/mol, reaction energy -13 kJ/mol)
- hydrogen chloride → C=C=CC(Cl)C#N (barrier 173 kJ/mol, reaction energy -43 kJ/mol)
- ammonia → C=C=CC(N)C#N (barrier 197 kJ/mol, reaction energy -48 kJ/mol)
- ethanol → C#C/C=C\C(=N)OCC (barrier 221 kJ/mol, reaction energy -59 kJ/mol)
- water → C=C(O)/C=C\C#N (barrier 224 kJ/mol, reaction energy -132 kJ/mol)